Isomers by computed energy, kJ/mol (gas phase, no zero-point energy; best shapes found; from a machine-learned potential, ±3 kJ/mol)

[O-]/C=C/c1ccc(Cl)cc1  0
O/C=[C-]/c1ccc(Cl)cc1  160
O/[C-]=C/c1ccc(Cl)cc1  171

---

C=C/C(C)=C\C(C)(C)Cl  0
C/C(Cl)=C\CC1(C)CC1  34
CC(Cl)/C=C/C1(C)CC1  37
CC1([C@@H]2C[C@@]2(C)Cl)CC1  64